Isomers, calculated energies in kcal/mol (electronic energies, gas phase; best shapes found; machine-learned potential)

isomer,energy
CC1CSCCS1,0.0
CC1(C)SCCS1,0.3 ± 0.5
C=CSC(C)(C)S,19.4 ± 0.5
CC(C)=[S+]CC[S-],62.5 ± 2.1

---

isomer,energy
C/C(=C/O)C(C)/N=N/NS,0.0
C/C(=C/O)C(C)N/N=N/S,0.5 ± 0.7
C/C(=C/O)C(C)NNN=S,4.0 ± 0.7

---

isomer,energy
NCOCN/C=N/S,0.0
N=CN(S)COCN,1.0 ± 0.6
NCOCN/C=[NH+]/[S-],4.3 ± 0.6

---

isomer,energy
C[SiH2]C1=C(C)CCC1,0.0
C/C=C1/C[C@@H](C)[Si@H]1C,16.0 ± 0.6
C=CC/C(=C/C)[SiH2]C,22.0 ± 0.6
C=C[C@@]1([SiH2]C)C[C@H]1C,26.0 ± 0.6

---

isomer,energy
O[C@@H](C(F)=S)[C@@H](F)P,0.0
O/C(=C(\F)S)C(F)P,6.7 ± 0.6
O/C(=C\F)C(F)(P)S,9.6 ± 0.6

---

isomer,energy
CC(C)(C)CC=C=N,0.0
CC(C)(C)CC#CN,10.4 ± 0.6
CC(C)(C)/C=C\[C]N,27.9 ± 0.6